Easiest reactions found, calculated (gas phase, no zero-point energy; from a machine-learned potential, ±0.6 kcal/mol)

{"reactant": "C=C(O)/C(Cl)=C/CN", "reactions_kcal_mol": [{"product": "NCC1CC(O)=C1Cl", "barrier": 40.9, "reaction_energy": 5.3, "type": "ring closure (ring of 4)"}]}